Isomers by computed energy, eV (electronic energies, gas phase; best shapes found)

CC#CC(=S)C(=N)F  0.00
CC#CSC(F)=C=N  1.33 ± 0.02
CC#CSC1N=C1F  1.69 ± 0.02
CC#CS[C]C(=N)F  2.09 ± 0.02
C/C=[C-]/[S+]=C1N=C/1F  3.53 ± 0.03

C[C@@H]1N[C@H](C)P2C[C@@H]12  0.00
C=C1P[C@@H](C)N[C@H]1C  0.10 ± 0.02
C/C=C(/C)PC(C)=N  0.26 ± 0.02
C/C=N/C(C)C(C)=P  0.58 ± 0.02
C=CPC(C)/N=C/C  0.67 ± 0.02
C=C1[P-][C@@H](C)[NH2+][C@H]1C  1.46 ± 0.02

CC1=C(O)C(=O)C1  0.00
C=C1CC(O)C1=O  0.46 ± 0.01
C=C(C)C(O)=C=O  0.60 ± 0.01
C=C1CC(O)=C1O  0.79 ± 0.01
C[C@@]12C[C@@]1(O)C2=O  1.09 ± 0.01
C=C=C(O)C(=C)O  1.12 ± 0.01
CC1=CC(O)=C1O  2.34 ± 0.01

CN(O)C(O)CCl  0.00
CC(Cl)CN(O)O  0.95 ± 0.02
CC(CCl)N(O)O  0.97 ± 0.02